Isomers, calculated energies in kcal/mol (electronic energies, gas phase; best shapes found; machine-learned potential, ±0.8 kcal/mol)

isomer,energy
OCC1=CC(NO)=NC1(F)S,0.0
OCC1(F)C=C(NO)N=C1S,4.5
OCC1=CC(NO)=[NH+]C1(F)[S-],8.4

isomer,energy
CB[Si@@H](C)[C@@H]1COCO[C@@H]1C,0.0
CB[Si@@H](C)[C@@]1(C)OCO[C@@H]1C,2.5
C=C([C@@H](C)OCO)[Si@H](C)BC,10.9